Computed reactions, easiest found (electronic energies, gas phase; products apart; from a machine-learned potential, ±0.03 eV)

FCOC1CC1=S
1. C=CC(=S)OCF; ΔE = -1.38 eV, barrier 2.09 eV
2. O=CF.SC1=CC1; ΔE = 0.41 eV, barrier 2.37 eV
3. C=C(C=S)OCF; ΔE = -0.92 eV, barrier 2.40 eV
4. FCOC1C=C1S; ΔE = 0.28 eV, barrier 2.80 eV

CB[C@@]1(OC)N=C[C@H](C)NO1
1. CBN(C(=O)OC)[C@@H]1N[C@H]1C; ΔE = -3.14 eV, barrier 1.07 eV

CC(=O)OC(CCO)CCF
1. CC(=O)O.OC/C=C\CCF; ΔE = 0.83 eV, barrier 2.27 eV  (loss of acetic acid)
2. CC(=O)O.OCC/C=C/CF; ΔE = 0.74 eV, barrier 2.28 eV  (loss of acetic acid)
3. CC(=O)O.OC/C=C/CCF; ΔE = 0.72 eV, barrier 2.96 eV  (loss of acetic acid)
4. C=CC(CCF)OC(C)=O.O; ΔE = 0.60 eV, barrier 3.12 eV  (loss of water)
5. C=C(O)OC(CCO)CCF; ΔE = 1.19 eV, barrier 3.30 eV  ([1,3] hydrogen shift)
6. C=C=O.OCCC(O)CCF; ΔE = 1.62 eV, barrier 3.51 eV  (loss of ketene)
7. C=O.CC(=O)OC(C)CCF; ΔE = 0.75 eV, barrier 4.14 eV  (loss of formaldehyde)

CC(=O)OC(C)[Si](C)(C)C
1. C=C[Si](C)(C)C.CC(=O)O; ΔE = 0.61 eV, barrier 2.11 eV  (loss of acetic acid)
2. CC1OC(C)(C)O[Si]1(C)C; ΔE = -0.60 eV, barrier 2.85 eV
3. C=C(O)OC(C)[Si](C)(C)C; ΔE = 1.25 eV, barrier 3.19 eV  ([1,3] hydrogen shift)
4. CC(C)=O.C[Si](C)(C)C=O; ΔE = 1.36 eV, barrier 4.11 eV  (loss of acetone)
5. C.C=[Si](C)C(C)OC(C)=O; ΔE = 2.30 eV, barrier 4.17 eV  (loss of methane)
6. C.CC(=O)OC(C)=[Si](C)C; ΔE = 2.31 eV, barrier 4.18 eV  (loss of methane)